Loss of hydrogen sulfide, calculated barrier (gas phase, no zero-point energy; closed-shell steps only; machine-learned potential)

(barrier; eV)
- CC[C@H]1C[C@@H]1C=C=C(F)S → CCC1C/C1=C/C#CF.S: 3.22 ± 0.03
- N#C[C@]1(N)CC(F)=C[C@@]1(F)S → N#CC1(N)C=C(F)C=C1F.S: 2.33 ± 0.03
- C/C(N)=C/C(S)=C/Cl → CC(=N)C=C=CCl.S: 2.35 ± 0.02
- C=C[C@H]1OCC[C@H]1S → C=CC1C=CCO1.S: 3.11 ± 0.03
- CC[C@H](O)O[C@@H](S)CC → C/C=C\OC(O)CC.S: 2.55 ± 0.03
- CC[C@](F)(S)O[C@@H](C)OC → C/C=C(/F)OC(C)OC.S: 2.31 ± 0.03
- CC(C)P(CF)CCCS → C=CCP(CF)C(C)C.S: 3.16 ± 0.03
- C=C(C)C(=O)/C(F)=C(\O)S → C=C(C)C(=O)C(F)=C=O.S: 2.78 ± 0.03
- C=C(CC(C)C)OC(C)S → C=COC(=C)CC(C)C.S: 2.67 ± 0.03
- CC(CCBr)N(C)S → C/N=C(\C)CCBr.S: 3.32 ± 0.03
- CCCC(=N)PC(=N)S → CCCC(=N)P=C=N.S: 2.76 ± 0.03
- C=NSC(S)CC → C=NS/C=C/C.S: 2.79 ± 0.09